Computed reactions, easiest found (electronic energies, gas phase; products apart)

reaction, barrier, reaction energy (kcal/mol)
CC(=O)C(/C=C\S)ON>>CC(=O)/C=C/C=S.NO,31.6 ± 0.6,9.8 ± 0.6
CC(=O)C(/C=C\S)ON>>CC(=O)/C=C\C=S.NO,36.2 ± 0.6,12.4 ± 0.6
CC(=O)C(/C=C\S)ON>>CC(=O)[C@H](O)[C@H](N)C=S,47.5 ± 2.1,-41.5 ± 0.6
CC(=O)C(/C=C\S)ON>>C/C(O)=C(\C=C/S)ON,49.0 ± 0.6,5.2 ± 0.6
C/C=C/CC(C)=C(O)O>>CC[C@H]1C[C@@]1(C)C(=O)O,24.9 ± 0.4,-20.5 ± 0.4
C/C=C/CC(C)=C(O)O>>C[C@H]1[C@@H]2C[C@]2(C)C1(O)O,79.0 ± 0.4,9.4 ± 0.4